Calculated reactions, lowest barriers found (gas phase, electronic energies; reactants and products apart; closed-shell steps only)

Reactant: CP(C)C.O=[N+]([O-])/C=C/C(F)(F)F
Product: CP1(C)(C)ON(/C=C/C(F)(F)F)O1
Barrier: 14.4 ± 0.9 kcal/mol
Reaction energy: -21.6 ± 0.9 kcal/mol

Reactant: CP(C)C.O=[N+]([O-])/C=C/C(F)(F)F
Product: CP(C)(C)=O.O=N/C=C/C(F)(F)F
Barrier: 24.5 ± 1.0 kcal/mol
Reaction energy: -44.4 ± 0.9 kcal/mol

Reactant: CC1SSC1=S.CN1BC1C#N
Product: CC1S[BH-](/[N+](C)=C/C#N)SC1=S
Barrier: 31.0 ± 0.8 kcal/mol
Reaction energy: -56.3 ± 0.8 kcal/mol

Reactant: C=NC(C(C)C)C(C)(C)CC
Product: C/N=C/C(C)C.C=C(C)CC
Barrier: 55.3 ± 0.8 kcal/mol
Reaction energy: +15.0 ± 0.8 kcal/mol

Reactant: C=NC(C(C)C)C(C)(C)CC
Product: C/N=C\C(C)C.CC=C(C)C
Barrier: 60.8 ± 0.8 kcal/mol
Reaction energy: +17.8 ± 0.8 kcal/mol

Reactant: C=NC(C(C)C)C(C)(C)CC
Product: C#N.CCC(C)(C)CC(C)C
Barrier: 77.2 ± 2.1 kcal/mol
Reaction energy: +0.4 ± 0.8 kcal/mol